Calculated reactions (gas phase, electronic energies; relative to separate molecules)

CC#CSCC.NC(N)=C=O
  C/C=C(\SCC)C(=O)C(=N)N   Ea = 108 ± 3 kJ/mol  (addition)
  CC#CSCCC(N)(N)C=O   Ea = 179 ± 9 kJ/mol  (addition)

---

CC(=C=CC(C)C)CS
  C=S.CC#CCC(C)C   Ea = 170 ± 3 kJ/mol
  C=C(C)/C(S)=C/C(C)C   Ea = 240 ± 9 kJ/mol  ([1,3] shift of a group)
  CC1=C(CC(C)C)SC1   Ea = 244 ± 9 kJ/mol

---

N=CC1OCCC(=O)S1
  O=C1CCO[C@H]2S[C@H]2N1   Ea = 126 ± 3 kJ/mol
  N=CC1OCC=C(O)S1   Ea = 282 ± 3 kJ/mol  ([1,3] hydrogen shift)
  N/C=C1/OCCC(=O)S1   Ea = 282 ± 3 kJ/mol  ([1,3] hydrogen shift)
  N=CC(S)OCC=C=O   Ea = 283 ± 3 kJ/mol
  N=C=COCCC(O)=S   Ea = 289 ± 3 kJ/mol
  N=CC(=S)OCCC=O   Ea = 296 ± 3 kJ/mol